Calculated reactions, lowest barriers found (gas phase, electronic energies; products apart; closed-shell steps only)

From NC1=C2COC2C1

| product | reaction energy (kcal/mol) | barrier (kcal/mol) |
|---|---|---|
| C=C(N)C1=COC1 | -32 ± 1 | 21 ± 1 |
| [NH2+]=C1CC=C1C[O-] | 20 ± 1 | 26 ± 1 |
| C=C(N)C(=C)C=O | -58 ± 1 | 29 ± 2 |
| NC1=C(CO)C=C1 | -3 ± 1 | 56 ± 1 |
| CC1OCC1=C=N | -25 ± 1 | 88 ± 1 |

From CSN[C@](N)(O)[C@H](N)Cl

| product | reaction energy (kcal/mol) | barrier (kcal/mol) |
|---|---|---|
| CSNC(N)(O)C=N.Cl | 20 ± 1 | 28 ± 1 |
| CS/N=C(/N)C(N)Cl.O | 9 ± 1 | 53 ± 1 |

From NC(=O)OCC=O

| product | reaction energy (kcal/mol) | barrier (kcal/mol) |
|---|---|---|
| NC1(O)OC=CO1 | 22 ± 1 | 44 ± 1 |
| N=C(O)OCC=O | 21 ± 1 | 53 ± 1 |
| N=C1OCC(O)O1 | 13 ± 1 | 60 ± 1 |
| NC1OCC(=O)O1 | 4 ± 1 | 70 ± 1 |

From OC=C=C(N=C(Cl)Cl)NO

| product | reaction energy (kcal/mol) | barrier (kcal/mol) |
|---|---|---|
| [O-]/[NH+]=C(\C=C/O)N=C(Cl)Cl | -29 ± 1 | 16 ± 1 |
| O/C=C1\C(NO)=NC1(Cl)Cl | -13 ± 1 | 32 ± 1 |
| O=C/C=C(\N=C(Cl)Cl)NO | -28 ± 1 | 36 ± 1 |
| Cl.OC=C=C1N=C(Cl)ON1 | -3 ± 1 | 39 ± 1 |
| OC#C/C(=N\C(Cl)Cl)NO | 2 ± 1 | 41 ± 1 |

From O=NN1OC/C(=N\O)C1(F)Cl

| product | reaction energy (kcal/mol) | barrier (kcal/mol) |
|---|---|---|
| O=[N+]=NC(F)(Cl)/C(C[O-])=N/O | 34 ± 2 | 47 ± 2 |
| O=C/C(=N\O)C(F)(Cl)/N=N/O | -36 ± 1 | 64 ± 2 |
| C=C(N=O)C(F)(Cl)N(O)N=O | 21 ± 1 | 75 ± 1 |
| O=N[C@H]1CON(N=O)[C@]1(F)Cl | 18 ± 1 | 85 ± 1 |

From CC1=C2C(S)CN2C1

| product | reaction energy (kcal/mol) | barrier (kcal/mol) |
|---|---|---|
| C=C(C)C1=NCC1S | -41 ± 1 | 16 ± 1 |
| C[C@H]1C[N+]2=C1[C@@H]([S-])C2 | 10 ± 1 | 34 ± 1 |
| C=NCC(C)=C=CS | -23 ± 1 | 50 ± 1 |
| C=NCC(S)C#CC | -23 ± 1 | 55 ± 1 |

From C/C=C(\N)F

| product | reaction energy (kcal/mol) | barrier (kcal/mol) |
|---|---|---|
| CC=C=N.F | 20 ± 1 | 58 ± 1 |
| C=CC(=N)F.[H][H] | 26 ± 1 | 63 ± 1 |
| CC#CN.F | 31 ± 1 | 65 ± 1 |
| CCC(=N)F | -11 ± 1 | 66 ± 1 |

From C/C=C/C(F)C(C)(C)O

| product | reaction energy (kcal/mol) | barrier (kcal/mol) |
|---|---|---|
| CC(C)=O.CC/C=C/F | 15 ± 1 | 51 ± 1 |
| CC(C)=O.CC/C=C\F | 15 ± 1 | 52 ± 1 |
| CC=C=CC(C)(C)O.F | 26 ± 1 | 69 ± 1 |
| C=C(C)C(F)/C=C/C.O | 17 ± 1 | 71 ± 1 |
| CC[C@H]1OC(C)(C)[C@H]1F | 8 ± 1 | 73 ± 1 |
| C/C=C/C(F)=C(C)C.O | 11 ± 1 | 76 ± 1 |

From OC/C=C(\O)CCl

| product | reaction energy (kcal/mol) | barrier (kcal/mol) |
|---|---|---|
| C=CC(=O)CCl.O | 5 ± 1 | 31 ± 1 |
| O=C(/C=C/O)CCl.[H][H] | 22 ± 1 | 58 ± 1 |
| C=C/C(O)=C\Cl.O | 14 ± 1 | 81 ± 1 |
| O[C@H](CCl)[C@@H]1CO1 | 15 ± 1 | 85 ± 1 |
| O.OCC=C=CCl | 34 ± 1 | 87 ± 1 |

From CCC(Br)OC=O

| product | reaction energy (kcal/mol) | barrier (kcal/mol) |
|---|---|---|
| CCC=O.O=CBr | 22 ± 1 | 41 ± 1 |
| C/C=C\Br.O=CO | 16 ± 1 | 57 ± 1 |
| C/C=C/Br.O=CO | 16 ± 1 | 57 ± 1 |
| CC(CBr)OC=O | -1 ± 1 | 73 ± 1 |

From C=C(C(C)=O)C(C)O

| product | reaction energy (kcal/mol) | barrier (kcal/mol) |
|---|---|---|
| C=C=C(C)O.CC=O | 43 ± 1 | 53 ± 1 |
| C=C1[C@H](C)O[C@]1(C)O | 16 ± 1 | 56 ± 1 |
| C=CC(=C)C(C)=O.O | 15 ± 1 | 72 ± 1 |
| CC(=O)C(C)C(C)=O | -13 ± 1 | 73 ± 1 |
| C.C=C1C(=O)OC1C | 13 ± 1 | 86 ± 1 |
| C/C(O)=C1\COC1C | 25 ± 1 | 89 ± 1 |
| C.C=C(C=O)C(C)=O | 13 ± 1 | 89 ± 1 |

From CC[C@H](C)O[C@H](O)Br

| product | reaction energy (kcal/mol) | barrier (kcal/mol) |
|---|---|---|
| Br.CCC(C)OC=O | -5 ± 1 | 12 ± 1 |
| CCC(C)O.O=CBr | 9 ± 1 | 43 ± 1 |
| C=CCC.OC(O)Br | 18 ± 1 | 64 ± 1 |